Calculated reactions, lowest barriers found (gas phase, no zero-point energy; reactants and products apart; closed-shell steps only; ±0.4 kcal/mol)

# FCC1CCC1.S

| product | barrier (kcal/mol) | reaction energy (kcal/mol) | kind |
|---|---|---|---|
| F.SCC1CCC1 | 58.6 | -8.8 |  |

# FC[SiH3].S

| product | barrier (kcal/mol) | reaction energy (kcal/mol) | kind |
|---|---|---|---|
| FC[SiH2]S.[H][H] | 46.2 | -10.2 |  |